Loss of acetylene: 6 computed examples (gas phase, no zero-point energy; products apart; closed-shell steps only; ±0.5 kcal/mol)

(barrier, reaction energy; kcal/mol)
C=CC(S)(C#CC)OC → C#C.CC=C=C(S)OC: 70, +39
C=COC(=O)[C@H](C=C)[C@H](C)O → C#C.C=C[C@@H](C(=O)O)[C@H](C)O: 64, +29
C#C[SiH](C)COC → C#C.C=[SiH]COC: 99, +64
C=COC#CC#CC1CC1 → C#C.O=C=CC#CC1CC1: 46, +4
C#CC1(N)C=COC1 → C#C.N=C1C=COC1: 63, +13
C#C[SiH](C)COC → C#C.CO/C=[SiH]\C: 99, +60